Calculated reactions, lowest barriers found (gas phase, electronic energies; products apart; from a machine-learned potential)

C=C(P)[C@@]1(O)[C@H](OC)[C@]1([SiH3])S

| product | barrier (kJ/mol) | reaction energy (kJ/mol) | kind |
|---|---|---|---|
| COC(=C(/[SiH3])S)/C(O)=C(\C)P | 193 ± 9 | -77 ± 3 |  |

CC(=S)[C@@](C)(O)[C@H]1C=C1C

| product | barrier (kJ/mol) | reaction energy (kJ/mol) | kind |
|---|---|---|---|
| CC1=CC1S/C(C)=C(\C)O | 116 ± 3 | 15 ± 3 | [3,3] sigmatropic shift |
| C=C1S[C@]2(C)C[C@@H]2[C@]1(C)O | 119 ± 3 | -157 ± 3 |  |
| C/C(O)=C(/C)SC1(C)C=C1 | 126 ± 3 | 27 ± 3 | [3,3] sigmatropic shift |
| C=C1[C@@H]2[C@H]1[C@](C)(S)[C@@]2(C)O | 161 ± 3 | -9 ± 3 |  |
| C=C(C(C)=S)C1C=C1C.O | 297 ± 3 | 65 ± 3 | loss of water |

B[C@@](O)(CC)[C@H](C)N

| product | barrier (kJ/mol) | reaction energy (kJ/mol) | kind |
|---|---|---|---|
| CCC(=O)[BH2-]C(C)[NH3+] | 44 ± 2 | -50 ± 2 |  |